Computed activation energies (electronic energies, gas phase; relative to separate molecules; closed-shell steps only; machine-learned potential)

reaction, barrier (kcal/mol)
CC[C@@H]1O[C@@H](O)/C1=C\O -> CCC(O)/C(C=O)=C/O | 43.3 ± 0.4
CC[C@@H]1O[C@@H](O)/C1=C\O -> CC[C@@H]1O[C@@H](O)[C@@H]1C=O | 61.8 ± 0.4
CC[C@@H]1O[C@@H](O)/C1=C\O -> C/C=C/C(=C/O)C(O)O | 62.4 ± 0.4
CC[C@@H]1O[C@@H](O)/C1=C\O -> CCC=C=CO.O=CO | 66.2 ± 0.4
CC1=C=COC(O)C1 -> C#CC(=C)C.O=CO | 30.9 ± 0.3
CC1=C=COC(O)C1 -> C=CO.CC#CC=O | 35.6 ± 0.3
CC1=C=COC(O)C1 -> CC(=C=CO)CC=O | 42.2 ± 0.3
CC1=C=COC(O)C1 -> C#CC(C)CC(=O)O | 49.8 ± 0.3
CC(C)(S)OS.CSPSC -> CC(C)(S)O[S-].CSP[SH+]C | 39.2 ± 0.8
O=C(O)C1CC=NC1 -> O=C([O-])C1CC=[NH+]C1 | 48.5 ± 0.6
O=C(O)C1CC=NC1 -> C=NC1CC=C(O)O1 | 68.0 ± 0.6
O=C(O)C1CC=NC1 -> OC1(O)C2C=CN1C2 | 77.3 ± 0.6
O=C(O)C1CC=NC1 -> C1=NCCC1.O=C=O | 77.8 ± 0.6
O=C(O)C1CC=NC1 -> OC1(O)[C@@H]2C=N[C@H]1C2 | 81.6 ± 0.6
O=C(O)C1CC=NC1 -> O.O=C=C1CC=NC1 | 83.3 ± 0.6
O=C(O)C1CC=NC1 -> O[C@@H]1O[C@@H]2C[C@H]1C=N2 | 91.2 ± 0.6
C=CC(C#CO)CCC -> C/C=C/C#CO.C=CC | 56.4 ± 0.4
C=CC(C#CO)CCC -> C=CC(C=C=O)CCC | 64.7 ± 0.4
C=CC(C#CO)CCC -> C#C.CCCC=C=CO | 68.7 ± 0.4
C=CC(C#CO)CCC -> C[C@@H]1CC[C@H](C#CO)C1 | 102.8 ± 0.4
CSCCCCF -> C=CCCSC.F | 63.1 ± 0.5
CSCCCCF -> C=CCCF.CS | 70.0 ± 0.6
CSCCCCF -> C=CCF.CSC | 86.1 ± 2.1
CSCCCCF -> C.FCC1CCS1 | 90.0 ± 2.1